Isomers, calculated energies in kJ/mol (gas phase, no zero-point energy; best shapes found; ±2 kJ/mol)

CN(C)CC1[BH2-][SH+]1  0
BC(CS)N(C)C  69
[BH3-]C(S)C=[N+](C)C  72